Isomers, calculated energies in kJ/mol (gas phase, no zero-point energy; best shapes found; machine-learned potential)

C=C(N)[SiH](C)NO < C[Si@H]1NO[C@]1(C)N < C/C(N)=[Si](/C)NO
0, 33 ± 2, 104 ± 2

---

C=C(F)C1(C)BNCC1 < C=[NH+][BH-](C)C(=C)C(=C)F < C=C(F)C12CC[NH+]1[BH-]2C
0, 165 ± 3, 191 ± 3

---

COP(=O)(CC(=O)NCS(C)(=O)=O)OC < COP(O)(=CC(=O)NCS(C)(=O)=O)OC < COP1(O)(OC)CC(=O)N1CS(C)(=O)=O < COP(=O)(CC(=O)NC=S(C)(=O)O)OC
0, 113 ± 4, 139 ± 4, 175 ± 4

---

CNC(=O)CNC(C)=O < C/N=C(\O)CNC(C)=O < C/N=C(/O)CNC(C)=O < C=C1NCC(O)(NC)O1
0, 52 ± 3, 72 ± 3, 158 ± 3

---

Nc1ccc(CNC(=O)CCl)cc1 < Nc1ccc(C/N=C(/O)CCl)cc1 < N=C1C=CC(CNC(=O)CCl)=CC1 < NC1=CCC2(C=C1)CN2C(=O)CCl
0, 73 ± 4, 111 ± 4, 218 ± 4

---

C=CC(=C)NC=N < C=CC(=N)CC=N < C=CC1=NC(N)C1 < C=C=C(N)CC=N < C=C=C1CC(N)N1
0, 7 ± 2, 40 ± 2, 80 ± 2, 123 ± 2

---

C=C(N)C(N)/N=N\C < C=NN1[C@H](N)[C@]1(C)N < C=C([NH-])C(N)/[NH+]=N\C
0, 9 ± 2, 180 ± 9

---

O=C(CBr)NCC(F)(F)F < FC1(F)CNC(F)(CBr)O1 < O/C(CBr)=N/CC(F)(F)F < O/C(=C/Br)NCC(F)(F)F
0, 41 ± 3, 61 ± 3, 104 ± 3

---

CNC(=O)CN(C)C < C/N=C(/O)CN(C)C < CN/C(O)=C\N(C)C < C[NH2+]/C([O-])=C\N(C)C < C[NH2+]/C([O-])=C/N(C)C
0, 71 ± 2, 111 ± 2, 170 ± 2, 199 ± 2

---

CS(=O)CC(=O)NCC(C)(C)C < C[S+](O)/C=C(\[O-])NCC(C)(C)C < C[S+](O)/C=C(/[O-])NCC(C)(C)C < [CH2-][S+](O)CC(=O)NCC(C)(C)C
0, 111 ± 4, 113 ± 4, 130 ± 4